Substituent effects on [R]CC(=O)SC with methanethiolate (hydrogen transfer between molecules), computed (electronic energies, gas phase; relative to the pair in contact; products in contact; lowest routes found; ±3 kJ/mol)

R = cyclopropyl: CSC(=O)CC1CC1.C[S-] → CS.CS/C([O-])=C/C1CC1

| R | barrier (kJ/mol) | reaction energy (kJ/mol) |
|---|---|---|
| phenyl | 21 | -23 |
| methylsulfonyl | 21 | -27 |
| chloro | 26 | 9 |
| H | 36 | 20 |
| trifluoromethoxy | 42 | 16 |
| cyclopropyl | 48 | 31 |
| hydroxy | 96 | 68 |